Isomers by computed energy, kcal/mol (electronic energies, gas phase; best shapes found; ±0.5 kcal/mol)

isomer,energy
C=C(CO)C(=N)CC,0.0
CCC(=N)C1(C)CO1,10.6
C=C1COC1(N)CC,12.2

isomer,energy
C=CC1=NCC1=O,0.0
C=NC1=CCC1=O,2.6
C=CC(=C=O)N=C,7.6
C=CC12CN1C2=O,22.1

isomer,energy
C[C@H]1COC[C@H](O)C1,0.0
C=C(O)CC(C)CO,8.3
C=C(C)CC(O)CO,11.5
COCC(C)CC=O,13.7
CC(C)COCC=O,14.2